Calculated relative energies of isomers, kcal/mol (electronic energies, gas phase; best shapes found; machine-learned potential)

C/N=C/C=C=CO  0.0
CN1C=C/C1=C\O  6.3 ± 0.5
C[N+]1=CC/C1=C\[O-]  12.1 ± 0.5
CC(O)C1=CC=N1  24.1 ± 0.5

---

CC(O)(C=N)C=N  0.0
CO/C(C=N)=C\N  10.6 ± 0.5
COC1=CNC1N  33.1 ± 0.5

---

C1=CC(c2cccs2)C=CN1  0.0
C1=NC[C@H]2[C@@H]1[C@H]2c1cccs1  11.2 ± 0.8
C1=[NH+][CH-]CC(c2cccs2)=C1  18.2 ± 0.8
S=CC=C=CC1C=CNC=C1  45.9 ± 0.8

---

C=C(F)/C(C)=C/C(C)=C/F  0.0
C=C(F)[C@]1(C)C=C(C)[C@H]1F  7.3 ± 0.7
CC1=C(F)[C@]2(C)[C@@H](F)C[C@H]12  10.9 ± 0.7

---

C=C(C=O)CC#CC  0.0
C=CC(=O)CC#CC  0.1 ± 0.3
CC#CC[C@]12C[C@H]1O2  58.3 ± 0.3

---

CCCC(=O)SS  0.0
C=C(O)SSCC  14.2 ± 0.5
CCOC(=S)CS  14.8 ± 0.5
CCOC(C)=S=S  23.2 ± 0.5
C=C(OCC)SS  25.6 ± 0.5